Calculated relative energies of isomers, eV (electronic energies, gas phase; best shapes found; from a machine-learned potential, ±0.02 eV)

CN1C(=O)C(=O)C1(O)Cl < C/N=C(\O)C(=O)C(=O)Cl < CN1C(=O)C1(O)C(=O)Cl < C=[N+]1C(O)=C([O-])C1(O)Cl
0.00, 0.15, 0.92, 1.66

Cc1[nH]c(=O)sc1Cl < Cc1nc(O)sc1Cl < CC(N=C=O)C(=S)Cl < C/C(N=C=O)=C(/S)Cl < C/C(=N/C=O)C(=S)Cl
0.00, 0.35, 0.77, 0.85, 1.52